Easiest reactions found, calculated (electronic energies, gas phase; products apart; closed-shell steps only)

reaction, reaction energy, barrier (eV)
NCC(N)(S)C[SiH3]>>NCC([NH3+])([S-])C[SiH3],0.52 ± 0.02,1.13 ± 0.02
NCC(N)(S)C[SiH3]>>N/C=C(\N)C[SiH3].S,0.73 ± 0.02,1.36 ± 0.02
NCC(N)(S)C[SiH3]>>C=C(S)CN.N[SiH3],0.22 ± 0.02,2.06 ± 0.02
NCC(N)(S)C[SiH3]>>NCC(=[NH2+])C[SiH2-].S,1.77 ± 0.02,2.18 ± 0.02
NCC(N)(S)C[SiH3]>>NCC1(S)C[SiH2]N1.[H][H],0.60 ± 0.02,2.84 ± 0.02
NCC(N)(S)C[SiH3]>>N[C@H](C[SiH3])[C@@H](N)S,0.01 ± 0.02,2.84 ± 0.02
CC[C@@H](CO)[C@@H](C)S>>C=CC(CC)CO.S,0.88 ± 0.02,2.94 ± 0.03
CC[C@@H](CO)[C@@H](C)S>>C/C=C(\CC)CO.S,0.75 ± 0.03,2.97 ± 0.02
CC[C@@H](CO)[C@@H](C)S>>C=C(CC)C(C)S.O,0.35 ± 0.02,3.04 ± 0.02
CC[C@@H](CO)[C@@H](C)S>>C.CCC(C=S)CO,0.72 ± 0.02,3.78 ± 0.09
CC[C@@H](CO)[C@@H](C)S>>CCC(CO)CCS,0.01 ± 0.02,3.89 ± 0.02